Loss of ammonia, calculated barrier and reaction energy (electronic energies, gas phase; products apart; closed-shell steps only; machine-learned potential, ±0.03 eV)

(barrier, reaction energy; eV)
- CS/C(C)=C(\O)C(C)(N)N → CS/C(C)=C(\O)C(C)=N.N: 2.33, +0.41
- CC(C)(N)/C=C(/N)P → CC(C)=CC(=N)P.N: 2.60, +0.48
- CC(C(N)N)N(C)N → CC(C=N)N(C)N.N: 2.44, +0.59
- C[C@H]1CCC[C@@]1(N)O → CC1CCC=C1O.N: 3.18, +0.66
- CC1=NO[C@H](N)C[C@@H]1C → CC1=NOC=CC1C.N: 3.20, +0.80
- CS[C@]1(C)ON[C@@](C)(N)S1 → CSC1(C)ON=C(C)S1.N: 2.44, +0.19